Loss of chloride, calculated reaction energy and barrier (gas phase, electronic energies; products in contact; closed-shell steps only)

(reaction energy, barrier; kcal/mol)
O=S([O-])CCCl | O=S1CCO1.[Cl-] | 8.7 ± 0.4 | 23.2 ± 0.4
O=S([O-])Cc1ccc(Cl)cc1 | C#C/C=C\C1=COS(=O)C1.[Cl-] | 57.2 ± 0.8 | 102.1 ± 0.8
CNC(C)(C)CCCl | C=CC(C)(C)[NH2+]C.[Cl-] | 39.3 ± 0.6 | 62.1 ± 0.6
O=S([O-])CCl | O=S1CO1.[Cl-] | 12.8 ± 0.4 | 23.5 ± 0.4